Easiest reactions found, calculated (gas phase, electronic energies; reactants and products apart; from a machine-learned potential, ±0.02 eV)

reactant: C=CC(=O)OC.[SiH4]
product: C/C=C(/OC)O[SiH3]
reaction energy: -1.20 eV
barrier: 1.46 eV

reactant: C=CC(=O)OC.[SiH4]
product: C=CC(OC)O[SiH3]
reaction energy: -0.87 eV
barrier: 1.74 eV

reactant: C=CC(=O)OC.[SiH4]
product: C=CC=O.CO[SiH3]
reaction energy: -0.51 eV
barrier: 2.00 eV

reactant: C=CC(=O)OC.[SiH4]
product: COC(=O)C(C)[SiH3]
reaction energy: -1.35 eV
barrier: 2.03 eV

reactant: C=CC(=O)OC.[SiH4]
product: CO/C(O)=C/C[SiH3]
reaction energy: -0.25 eV
barrier: 2.06 eV

reactant: C=CC(=O)OC.[SiH4]
product: COC(=O)CC[SiH3]
reaction energy: -1.32 eV
barrier: 2.27 eV